Isomers, calculated energies in kJ/mol (gas phase, no zero-point energy; best shapes found; machine-learned potential, ±9 kJ/mol)

O=NC1=NCN=CN1 < O=NC1=NC=NCN1 < O=NC1=NCNC=N1 < C=[N+]1CN=C(N=O)[N-]1 < O=NC1=NCN2CN12 < ON=C=NCN1C=N1
0, 13, 21, 174, 215, 301